Isomers, calculated energies in kJ/mol (gas phase, electronic energies; best shapes found; ±1.8 kJ/mol)

C=CCCB=N  0
C=CC(C)B=N  5
C=CC1CB1N  43
C/C=C\C=B\N  57